Computed activation energies (electronic energies, gas phase; relative to separate molecules; closed-shell steps only)

C=CCOC(C)(N)N
- C=CCO.CC(=N)N: barrier 38 ± 1 kcal/mol
- C=CCOC(C)=N.N: barrier 55 ± 1 kcal/mol
- C[C@@H]1CO[C@@](C)(N)N1: barrier 57 ± 1 kcal/mol
- C=CCOC(=C)N.N: barrier 72 ± 1 kcal/mol
- C.C=CCOC(=N)N: barrier 84 ± 1 kcal/mol
- C=C=C.CC(N)(N)O: barrier 87 ± 1 kcal/mol

---

CCC(O)C(C)(C)CS
- C=S.CCC(O)C(C)C: barrier 78 ± 1 kcal/mol
- CC.CC(C)(C=O)CS: barrier 88 ± 1 kcal/mol
- CC(C)CS.CCC=O: barrier 89 ± 1 kcal/mol

---

CC(O)SCl.O=C1OC2CN12
- C[C@@H](O[C@@]1(O)O[C@@H]2CN21)SCl: barrier 39 ± 1 kcal/mol

---

C[C@H]([C@H](N)O)[C@@H](N)O
- C[C@@H](C=O)[C@H](N)O.N: barrier 41 ± 1 kcal/mol
- C[C@@H](C=N)[C@H](N)O.O: barrier 52 ± 1 kcal/mol
- CCC(N)O.NC=O: barrier 83 ± 1 kcal/mol

---

C=C(C)CC#CN
- CC1(C)CC1=C=N: barrier 49 ± 1 kcal/mol
- CC12CC(N)=C1C2: barrier 65 ± 2 kcal/mol
- CC1=CC(N)=CC1: barrier 74 ± 1 kcal/mol
- C=C(C)CC=C=N: barrier 75 ± 1 kcal/mol

---

COC(C)(C)BCCF
- C=CBC(C)(C)OC.F: barrier 53 ± 1 kcal/mol

---

CC1CCCP(C)/C1=C(\Cl)Br
- C=CC[C@@H](C)/C(=P/C)[C@H](Cl)Br: barrier 64 ± 1 kcal/mol
- C=CC[C@@H](C)/C(=P/C)[C@@H](Cl)Br: barrier 67 ± 1 kcal/mol

---

COC(Cl)(Cl)OC
- CCl.COC(=O)Cl: barrier 58 ± 1 kcal/mol
- COC1(Cl)CO1.Cl: barrier 59 ± 1 kcal/mol
- COC.O=C(Cl)Cl: barrier 69 ± 1 kcal/mol
- C.C=O.O=C(Cl)Cl: barrier 85 ± 1 kcal/mol

---

B[C@@]1(C)COC[C@]1(N)CC
- [BH3-][C@@]1(C)C=[O+]C[C@]1(N)CC: barrier 11 ± 1 kcal/mol
- BCC[C@@]1(N)COC[C@H]1C: barrier 60 ± 1 kcal/mol
- B[C@@]1(C)CO[CH-][C@]1([NH3+])CC: barrier 69 ± 1 kcal/mol

---

C1=C2CCC(CC1)O2
- C=CCCC(=O)C=C: barrier 37 ± 1 kcal/mol
- OC1CC=C=CCC1: barrier 82 ± 1 kcal/mol

---

NC/C=N\F
- C#N.C=N.F: barrier 40 ± 1 kcal/mol
- N=C(F)CN: barrier 57 ± 1 kcal/mol
- F.N#CCN: barrier 58 ± 1 kcal/mol
- FNC1CN1: barrier 75 ± 1 kcal/mol

---

N[C@@]12C[C@@H]1C(=O)CO[C@H]2CO
- N=C1CCC(=O)COC1CO: barrier 54 ± 1 kcal/mol
- N=C1CC1C(=O)COCCO: barrier 116 ± 1 kcal/mol